Computed reactions, easiest found (electronic energies, gas phase; reactants and products apart; closed-shell steps only)

# C[C@]12O[C@H]1[C@H]2C(=S)Br
→ CC(=O)/C=C/C(=S)Br: reaction energy -2.57 ± 0.02 eV, Ea = 0.60 ± 0.03 eV
→ C/C(C=O)=C\C(=S)Br: reaction energy -2.47 ± 0.02 eV, Ea = 0.68 ± 0.02 eV


# C=NC(=S)OC.CCN(N)SS
→ CO/C(S)=N/CCCN(N)SS: reaction energy -0.82 ± 0.04 eV, Ea = 1.80 ± 0.04 eV


# CC#CC#CN.OC/C=C\CO
→ CC#CC#CNC(CO)CCO: reaction energy -0.94 ± 0.04 eV, Ea = 2.28 ± 0.04 eV


# OC1(C=S)C=COC1
→ S[C@H]1O[C@@]12C=COC2: reaction energy 0.58 ± 0.02 eV, Ea = 2.10 ± 0.02 eV
→ C=S.Oc1ccoc1: reaction energy 0.69 ± 0.02 eV, Ea = 2.37 ± 0.03 eV
→ O=C/C=C(/O)CC=S: reaction energy -0.23 ± 0.03 eV, Ea = 2.67 ± 0.09 eV
→ O.S=Cc1ccoc1: reaction energy -0.35 ± 0.02 eV, Ea = 2.80 ± 0.02 eV
→ C=COCC(=O)C=S: reaction energy 0.53 ± 0.02 eV, Ea = 2.91 ± 0.03 eV
→ O=C/C=C(/C=S)CO: reaction energy 0.07 ± 0.03 eV, Ea = 2.91 ± 0.02 eV
→ O.S=C=C1C=COC1: reaction energy 0.61 ± 0.02 eV, Ea = 3.09 ± 0.03 eV
→ S=C[C@]12COC[C@H]1O2: reaction energy 0.63 ± 0.02 eV, Ea = 3.61 ± 0.02 eV
→ CO/C=C\C(=O)C=S: reaction energy 0.41 ± 0.02 eV, Ea = 4.06 ± 0.02 eV


# NS/C(F)=C1/CCCCO1
→ C=CCCC(=O)C(F)SN: reaction energy -0.05 ± 0.03 eV, Ea = 2.45 ± 0.03 eV
→ N=[S+][C-](F)C1CCCCO1: reaction energy 0.97 ± 0.03 eV, Ea = 2.55 ± 0.03 eV
→ NSC1(F)CCCCC1=O: reaction energy -1.18 ± 0.03 eV, Ea = 3.07 ± 0.09 eV
→ NSC(F)=C=CCCCO: reaction energy 1.18 ± 0.03 eV, Ea = 3.72 ± 0.03 eV


# C=CC(N=C)SC
→ C=C/C=N/C.C=S: reaction energy 0.86 ± 0.02 eV, Ea = 1.69 ± 0.02 eV
→ C=N/C=C/C.C=S: reaction energy 0.91 ± 0.02 eV, Ea = 1.74 ± 0.02 eV
→ C#N.C/C=C/SC: reaction energy -0.09 ± 0.02 eV, Ea = 1.86 ± 0.02 eV
→ C#C.C/N=C/SC: reaction energy 1.36 ± 0.02 eV, Ea = 2.99 ± 0.02 eV


# C=C[C@H](Cl)O[C@@H](Cl)OC
→ C/C=C\Cl.COC(=O)Cl: reaction energy -0.52 ± 0.03 eV, Ea = 2.15 ± 0.03 eV
→ C.C=CC(Cl)OC(=O)Cl: reaction energy -0.56 ± 0.03 eV, Ea = 4.20 ± 0.03 eV


# CC(NSC(N)N)C(O)O
→ CC(C=O)NSC(N)N.O: reaction energy 0.64 ± 0.03 eV, Ea = 1.99 ± 0.03 eV
→ CC(NS)C(O)O.N=CN: reaction energy 0.65 ± 0.03 eV, Ea = 2.10 ± 0.03 eV
→ C[C@H](N[C@H](N)SN)C(O)O: reaction energy -0.01 ± 0.03 eV, Ea = 3.02 ± 0.04 eV


# C#CC(O)(C=C)C(C)C
→ C=C=C(O)C=C.C=CC: reaction energy 0.85 ± 0.02 eV, Ea = 2.53 ± 0.02 eV
→ C#C[C@]1(C(C)C)O[C@H]1C: reaction energy 0.25 ± 0.02 eV, Ea = 3.00 ± 0.02 eV
→ C#CC(=C=C)C(C)C.O: reaction energy 0.88 ± 0.02 eV, Ea = 3.38 ± 0.02 eV
→ C#C.C=CC(=O)C(C)C: reaction energy 0.45 ± 0.02 eV, Ea = 3.39 ± 0.02 eV
→ C=CC1(C(C)C)OC1=C: reaction energy -0.02 ± 0.02 eV, Ea = 3.39 ± 0.02 eV
→ C#CC(=O)C=C.CCC: reaction energy 0.46 ± 0.02 eV, Ea = 3.89 ± 0.02 eV


# C[BH2-]N([N+]#N)C(=O)COc1ccccc1
→ CBNC(=O)COc1ccccc1.N#N: reaction energy -4.49 ± 0.05 eV, Ea = 0.85 ± 0.05 eV


# C=C(S)C#CS.F[C@]12B[C@H]1C2
→ FC12CC(=[SH+])C3=C(S)[BH-]3C1C2: reaction energy -2.20 ± 0.03 eV, Ea = 0.54 ± 0.04 eV
→ F[C@@]12C[C@@H]1B2CC(S)=C=CS: reaction energy -1.41 ± 0.03 eV, Ea = 1.15 ± 0.03 eV
→ C=C(S)[C@@H]([C]S)B1[C@H]2C[C@@]12F: reaction energy -0.04 ± 0.03 eV, Ea = 1.26 ± 0.03 eV
→ CC(S)=C=C(S)B1[C@H]2C[C@@]12F: reaction energy -1.70 ± 0.03 eV, Ea = 1.29 ± 0.03 eV


# C#CCC1(C)C/C1=C(\C)F
→ C=C=C.CC1=CC/1=C(\C)F: reaction energy 1.90 ± 0.03 eV, Ea = 2.94 ± 0.03 eV
→ C=C1C/C1=C(\C)F.C=C=C: reaction energy 1.50 ± 0.03 eV, Ea = 2.98 ± 0.03 eV